Isomers, calculated energies in kcal/mol (gas phase, electronic energies; best shapes found; ±0.6 kcal/mol)

CC(C)N(C)C(=O)S < CC(C)N(C)C(O)=S < CC(C)[NH+](C)C(=O)[S-]
0.0, 0.6, 11.0